Calculated start, saddle point and product (gas phase, no zero-point energy; ±0.7 kcal/mol)

N#Cc1c[nH]c(=O)nc1N → N#Cc1cnc(O)nc1N ([1,3] hydrogen shift)

Start (Å)
N 1.82 0.95 0.64
C 0.57 0.58 0.33
N -0.40 1.42 0.55
C -1.70 1.09 0.25
O -2.66 1.79 0.41
N -1.90 -0.21 -0.31
C -0.91 -1.08 -0.54
C 0.37 -0.74 -0.24
C 1.47 -1.61 -0.46
N 2.42 -2.27 -0.60
H 1.96 1.87 1.03
H 2.60 0.34 0.49
H -2.86 -0.43 -0.52
H -1.17 -2.04 -0.96

Saddle point (Å), 36.2 kcal/mol above the start
N 1.82 0.94 0.64
C 0.59 0.54 0.31
N -0.41 1.40 0.54
C -1.61 0.95 0.20
O -2.75 1.52 0.29
N -1.89 -0.28 -0.34
C -0.90 -1.14 -0.56
C 0.39 -0.77 -0.24
C 1.50 -1.62 -0.45
N 2.46 -2.26 -0.59
H 1.93 1.86 1.03
H 2.62 0.35 0.50
H -3.02 0.29 -0.24
H -1.14 -2.11 -0.99

Product (Å), -1.4 kcal/mol from the start
N 1.80 0.96 0.64
C 0.60 0.47 0.29
N -0.46 1.25 0.47
C -1.63 0.74 0.12
O -2.68 1.54 0.31
N -1.89 -0.46 -0.41
C -0.82 -1.23 -0.59
C 0.46 -0.83 -0.26
C 1.60 -1.65 -0.45
N 2.58 -2.27 -0.58
H 1.84 1.88 1.03
H 2.64 0.42 0.53
H -3.45 1.05 0.01
H -0.99 -2.21 -1.01

Bond lengths, start to saddle to product (Å; atoms in order): N6–H13 1.01, 1.27, 2.21; O5–H13 2.42, 1.36, 0.96